Calculated reaction path (gas phase, no zero-point energy; from a machine-learned potential, ±2 kJ/mol)

CCO/C([SiH3])=C(\Cl)C(=O)F → CCOC1([SiH3])OC(F)=C1Cl (ring closure (ring of 4))

Start (Å)
C 0.67 -2.97 0.10
C 0.60 -1.58 -0.47
O 0.00 -0.75 0.54
C -0.26 0.55 0.30
Si 0.23 1.48 -1.31
C -0.89 1.20 1.31
Cl -1.32 0.41 2.77
C -1.24 2.60 1.14
O -1.00 3.27 0.17
F -1.87 3.14 2.18
H 1.10 -3.64 -0.63
H -0.32 -3.32 0.36
H 1.29 -2.98 0.99
H 1.58 -1.20 -0.72
H -0.02 -1.55 -1.37
H 0.93 0.49 -2.15
H 1.18 2.55 -1.01
H -0.97 1.91 -2.04

Saddle point (Å), 190 kJ/mol above the start
C -0.53 -2.81 -0.60
C -0.10 -1.38 -0.80
O -0.32 -0.69 0.45
C 0.08 0.55 0.54
Si 1.18 1.44 -0.72
C -0.16 1.21 1.84
Cl 0.48 0.80 3.36
C -1.00 2.15 1.36
O -1.23 1.95 0.10
F -1.52 3.20 1.96
H -0.40 -3.37 -1.52
H -1.58 -2.86 -0.31
H 0.07 -3.28 0.18
H 0.95 -1.31 -1.06
H -0.70 -0.88 -1.56
H 2.49 0.74 -0.71
H 1.35 2.82 -0.27
H 0.63 1.33 -2.08

Product (Å), +174 kJ/mol from the start
C -0.78 -2.68 -0.73
C -0.27 -1.26 -0.86
O -0.25 -0.69 0.46
C 0.07 0.62 0.51
Si 1.48 1.34 -0.55
C -0.04 1.22 1.89
Cl 0.85 1.04 3.31
C -1.04 1.96 1.42
O -1.14 1.53 0.15
F -1.80 2.93 1.84
H -0.79 -3.15 -1.71
H -1.79 -2.68 -0.33
H -0.13 -3.25 -0.08
H 0.74 -1.24 -1.27
H -0.93 -0.66 -1.49
H 2.72 0.60 -0.25
H 1.61 2.75 -0.15
H 1.17 1.23 -1.99

Changing bonds at start, saddle and product (Å; atoms numbered as listed): C4–O9 2.82, 1.97, 1.56


C=C(C)OC#CN → C#CC.NC=C=O

Start (Å)
C -0.37 -1.01 -1.12
C -0.21 -1.11 0.20
C -0.38 -2.31 1.04
O 0.17 -0.03 1.01
C 0.37 1.13 0.42
C 0.56 2.20 -0.08
N 0.76 3.39 -0.71
H -0.21 -0.07 -1.63
H -0.66 -1.88 -1.67
H -1.15 -2.14 1.80
H 0.55 -2.55 1.56
H -0.67 -3.16 0.43
H 1.71 3.72 -0.65
H 0.12 4.11 -0.42

Saddle point (Å), 186 kJ/mol above the start
C -0.28 -0.71 -1.02
C -0.27 -1.31 0.08
C -0.39 -2.35 1.10
O 0.28 0.15 1.46
C 0.44 1.17 0.82
C 0.44 1.79 -0.29
N 0.59 2.90 -1.07
H 0.05 0.54 -0.84
H -0.48 -0.91 -2.05
H -1.13 -2.08 1.84
H 0.56 -2.49 1.61
H -0.68 -3.29 0.62
H 1.53 3.25 -1.16
H -0.08 3.64 -0.92

Product (Å), +7 kJ/mol from the start
C -0.55 -1.55 -1.52
C -0.49 -1.95 -0.38
C -0.42 -2.44 0.99
O 0.40 0.54 1.62
C 0.39 1.12 0.61
C 0.41 1.82 -0.51
N 0.74 3.21 -0.52
H 0.15 1.30 -1.43
H -0.61 -1.22 -2.53
H -1.12 -1.90 1.62
H 0.58 -2.30 1.39
H -0.66 -3.50 1.03
H 1.68 3.39 -0.20
H 0.09 3.77 0.02

Changing bonds at start, saddle and product (Å; atoms numbered as listed): C1–H8 1.08, 1.31, 2.94; C2–O4 1.40, 2.08, 3.31; C6–H8 2.86, 1.42, 1.08


BO/C(O)=C(/C)CF → BF.C=C(C)C(=O)O

Start (Å)
B 0.97 -1.38 1.84
O 0.37 -0.16 1.84
C 0.33 0.62 0.71
O 0.98 1.78 0.88
C -0.32 0.31 -0.42
C -0.31 1.22 -1.60
C -1.08 -0.97 -0.55
F -0.39 -1.87 -1.37
H 1.52 -1.77 0.86
H 0.91 -1.98 2.86
H 1.31 1.81 1.78
H 0.28 2.12 -1.41
H -1.32 1.53 -1.87
H 0.12 0.71 -2.46
H -2.04 -0.79 -1.03
H -1.24 -1.46 0.41

Saddle point (Å), 26 kJ/mol above the start
B 0.93 -1.61 1.16
O 0.40 -0.31 1.67
C 0.25 0.65 0.79
O 0.89 1.80 1.04
C -0.47 0.45 -0.35
C -0.44 1.34 -1.55
C -1.14 -0.81 -0.34
F 0.01 -1.99 -0.08
H 2.01 -1.48 0.66
H 0.75 -2.46 1.97
H 1.44 1.65 1.81
H 0.31 2.12 -1.42
H -1.40 1.84 -1.72
H -0.19 0.78 -2.45
H -1.57 -1.16 -1.26
H -1.71 -1.08 0.55

Product (Å), -95 kJ/mol from the start
B 1.06 -2.45 1.69
O 0.67 -0.32 1.24
C 0.30 0.61 0.56
O 0.58 1.87 0.92
C -0.47 0.55 -0.71
C -0.83 1.83 -1.39
C -0.81 -0.66 -1.16
F 0.41 -3.06 0.69
H 2.23 -2.28 1.55
H 0.50 -2.36 2.73
H 1.08 1.82 1.75
H 0.07 2.41 -1.63
H -1.44 2.46 -0.74
H -1.37 1.63 -2.30
H -1.37 -0.76 -2.08
H -0.53 -1.56 -0.64

Changing bonds at start, saddle and product (Å; atoms numbered as listed): B1–O2 1.36, 1.49, 2.21; C7–F8 1.40, 1.66, 3.27; B1–F8 3.52, 1.59, 1.33